Easiest reactions found, calculated (gas phase, no zero-point energy; reactants and products apart; machine-learned potential)

product, barrier, reaction energy (kJ/mol)

**CCN(CO)N=C1C=C1**
C=O.CCNN=C1C=C1	175 ± 3	94 ± 3  (loss of formaldehyde)
CCN1COC2(C=C2)N1	188 ± 3	-18 ± 3
CCN1COC2CC2=N1	274 ± 3	-40 ± 3

---

**CC1=C(C)ON1.O=NC1(F)CS1**
CC1=NO[C@@]1(C)ON[C@@]1(F)CS1	38 ± 4	-182 ± 4  (addition)

---

**CCC(=S)CS.OCNC1C=C1**
CCC(CS)SOCNC1C=C1	230 ± 4	-8 ± 4  (addition)
CCC(=S)OCNC1C=C1.CS	295 ± 4	-9 ± 4

---

**C=COC(C)/C(C)=C/O**
C/C=C(\C)C(O)CC=O	124 ± 2	-59 ± 2  ([3,3] sigmatropic shift)
C=C/C(C)=C/O.CC=O	193 ± 2	19 ± 2  (loss of acetaldehyde)
C/C=C(/C)CO.C=C=O	209 ± 2	46 ± 2  (loss of ketene)
C[C@@H]1OC=C[C@@]1(C)CO	405 ± 2	-65 ± 2

---

**C=C1NCC(C)(O)CS1**
C[C@@]12CN[C@@](C)(O1)SC2	214 ± 3	-34 ± 3
CC1=NCC(C)(O)CS1	231 ± 3	-41 ± 3  ([1,3] hydrogen shift)
C=C=NCC(C)(O)CS	266 ± 3	96 ± 3
C#CNCC(C)(O)CS	271 ± 3	158 ± 3
CC12C[NH2+][C-](CO1)SC2	274 ± 3	196 ± 3
C.C=C1NCC(=O)CS1	379 ± 3	52 ± 3  (loss of methane)
C=C(NCC(C)=O)SC	438 ± 3	32 ± 3

---

**NCC1=CC2CN12**
NCC1=N[C@@H]2C[C@H]12	108 ± 2	-39 ± 2  ([1,3] shift of a group)
NCC1=NCC=C1	114 ± 9	-233 ± 2  (ring opening)
NCC1=NC=CC1	295 ± 3	-225 ± 2
NCC1C=CC=N1	307 ± 2	-222 ± 2
C1[C@@H]2C[C@]3(CN3)N12	314 ± 2	0 ± 2